Computed reactions, easiest found (gas phase, no zero-point energy; ±0.03 eV)

product, reaction energy, barrier (eV)

From CC1=C(Br)N[C@]12CC[C@H]2C
C/C(C(=N)Br)=C1/CCC1C	-0.84	1.24  (ring opening)
CCCCC1=NC(Br)=C1C	0.77	2.81
C[C@@H]1CC[C@]12N1[C@H](Br)[C@@]12C	0.63	3.19
C[C@@H]1CC[C@]12N1[C@@H](Br)[C@]12C	0.62	3.23